[1,3] shift of a group, calculated reaction energy (electronic energies, gas phase; closed-shell steps only; machine-learned potential)

(reaction energy; kJ/mol)
CN(CBr)N=O | C/N=N/OCBr | 25 ± 2
N#COC(CO)/N=C/P | O=C=NC(CO)/N=C/P | -105 ± 3
C[C@H]1C=C[C@H](N)S1 | C[C@@H]1SC=C[C@H]1N | 6 ± 2
ClP[C@]12C[C@H]1C=N2 | ClPC1=N[C@@H]2C[C@H]12 | 9 ± 2
CCCC1SCCS1 | CCCC([S-])[S+]1CC1 | 228 ± 2
CC1(OCBr)C=N1 | CC1=NC1OCBr | -15 ± 2
CN(CO)N=O | C/N=N/OCO | 15 ± 2
C=C(C)C1(C=S)CCN1 | C=C(C)C1=CSNCC1 | -84 ± 3
C/C=C(/C)OC(=O)O | CC(=O)C(C)C(=O)O | -37 ± 1
CC/C(CS)=C(\C)Cl | C=C(CC)C(C)(S)Cl | 20 ± 2
CCC(C)C(=O)C(=O)SC | CCC(C)C(=O)C(=S)OC | 68 ± 3
COCN(C)N=O | C/N=N/OCOC | 8 ± 2